Easiest reactions found, calculated (gas phase, no zero-point energy; products apart; ±0.8 kcal/mol)

{
 "reactant": "CC(=O)CCOC(=O)OCCCl",
 "reactions_kcal_mol": [
  {
   "product": "C=CCl.CC(=O)CCOC(=O)O",
   "reaction_energy": 15,
   "barrier": 53
  },
  {
   "product": "C=C(O)CCOC(=O)OCCCl",
   "reaction_energy": 11,
   "barrier": 69,
   "type": "[1,3] hydrogen shift"
  },
  {
   "product": "C=C=O.CCOC(=O)OCCCl",
   "reaction_energy": 27,
   "barrier": 93,
   "type": "loss of ketene"
  },
  {
   "product": "C=O.CC(=O)CCOC(=O)CCl",
   "reaction_energy": 28,
   "barrier": 110,
   "type": "loss of formaldehyde"
  }
 ]
}